Isomers by computed energy, kJ/mol (electronic energies, gas phase; best shapes found; ±2 kJ/mol)

C=C1C=NB(O)C1C  0
C=C(C#N)B(O)CC  32
C[C@H]1BOC[C@@H]1C#N  64
C[C@H]1BOC[C@H]1C#N  66
C=C(C#N)C(C)BO  87
C=C1C(=N)OBC1C  90

CC1=C(F)CC1=S  0
C=C(F)C(C)=C=S  7
C=C(F)C(=C)C=S  12
C=C=C(C)C(F)=S  25
C/C(F)=C1\CC1=S  103
C=C(F)C1=C(S)C1  128